Lowest calculated barriers found (electronic energies, gas phase; from a machine-learned potential, ±0.8 kcal/mol)

C=C=C(C(C)O)N(C)NCC

| product | barrier (kcal/mol) | reaction energy (kcal/mol) | kind |
|---|---|---|---|
| C=C[C@@]1(N(C)NCC)O[C@H]1C | 40.6 | -0.8 |  |